Calculated reactions (electronic energies, gas phase; relative to separate molecules; closed-shell steps only; from a machine-learned potential)

From NC1(CF)CCC1=O
  C=C(N)CF.C=C=O   barrier 52.5 ± 0.6 kcal/mol
  F.N=C1CCCC1=O   barrier 54.6 ± 0.7 kcal/mol
  NC1(CF)CC=C1O   barrier 80.7 ± 0.6 kcal/mol
  CCC(=O)C(=N)CF   barrier 93.0 ± 0.6 kcal/mol
  CF.N=C1CCC1=O   barrier 112.0 ± 0.6 kcal/mol

---

From C=CP.CC1=C(S)N(O)N1C
  CN1N(O)C(=S)C1(C)CCP   barrier 17.8 ± 0.8 kcal/mol
  CN1N(O)[C@H](S)[C@@]1(C)CC=P   barrier 22.6 ± 0.8 kcal/mol

---

From CC[C@]1(C)O[C@]1(C)SC
  C=C(SC)C(C)(O)CC   barrier 53.5 ± 0.6 kcal/mol
  C/C=C(\C)C(C)(O)SC   barrier 58.0 ± 0.6 kcal/mol
  C=C(CC)C(C)(O)SC   barrier 60.6 ± 0.6 kcal/mol
  C/C=C(/C)C(C)(O)SC   barrier 62.8 ± 0.6 kcal/mol

---

From C#C[Si]1(F)CC1.CCC1OP1N
  C#C[Si@]1(F)CC[C@@H](CC)P(N)O1   barrier 30.6 ± 2.2 kcal/mol
  CCC1OP1N/C=C/[Si]1(F)CC1   barrier 44.3 ± 0.9 kcal/mol

---

From C1=COOCCN1
  O=CC1NCCO1   barrier 6.7 ± 2.1 kcal/mol
  C=O.C=[NH+]/C=C\[O-]   barrier 7.0 ± 0.6 kcal/mol

---

From C=C(N)N(C)C.N[C@H]1C[C@@H]1S
  CN(C)[C@H](N)CN[C@H]1C[C@@H]1S   barrier 80.0 ± 0.8 kcal/mol